Ring closure (ring of 5), calculated barrier and reaction energy (electronic energies, gas phase; from a machine-learned potential)

barrier, reaction energy in kJ/mol
C#CO/C(=C(\C)O)N(N)CC → CC[N+]1(N)C=[C-]O/C1=C(\C)O: 145 ± 3, 98 ± 3
C=C(C)CC(=N)[O-] → C[C-]1CNC(=O)C1: 164 ± 2, 124 ± 2
C=C=C=N/C(C)=C/C → C=C1[C]N=C(C)C1C: 185 ± 2, 87 ± 9
C#CN/C(N=O)=C(/C)Br → CC1(Br)C=C=[NH+]/C1=N\[O-]: 190 ± 9, 68 ± 9